Reactions found by calculation (electronic energies, gas phase; products apart; closed-shell steps only; from a machine-learned potential)

reactant: CC(C)([C:2](C)=[CH2:1])[SH:3]
product: CC1(C)[C:2](C)([CH3:1])[S:3]1
bonds: broken S3–H4; formed C1–H4, C2–S3
reaction energy: -6 ± 1 kcal/mol
barrier: 51 ± 1 kcal/mol

reactant: C=C(C)[C:1](C)([CH3:2])[SH:3]
product: C=C(C)[C:1](C)=[CH2:2].[SH2:3]
bonds: broken C1–S3, C2–H4; formed S3–H4
reaction energy: 17 ± 1 kcal/mol
barrier: 59 ± 1 kcal/mol

reactant: CC(C)([C:2](C)=[CH2:1])[SH:3]
product: CC1(C)[CH:2](C)[CH2:1][S:3]1
bonds: broken S3–H4; formed C1–S3, C2–H4
reaction energy: -4 ± 1 kcal/mol
barrier: 63 ± 2 kcal/mol

reactant: C[C:2](=[CH2:1])[C:3](C)(C)[SH:4]
product: C[C:2]1([SH:4])[CH2:1][C:3]1(C)C
bonds: broken C3–S4; formed C1–C3, C2–S4
reaction energy: 7 ± 1 kcal/mol
barrier: 67 ± 2 kcal/mol

reactant: C=[C:1](C)[C:2](C)(C)[SH:3]
product: C=[CH:1]C.C[C:2](C)=[S:3]
bonds: broken C1–C2, S3–H4; formed C1–H4
reaction energy: 20 ± 1 kcal/mol
barrier: 78 ± 1 kcal/mol

reactant: C=C(C)[C:1](C)([CH3:2])[SH:3]
product: C=C(C)[CH:1](C)[CH2:2][SH:3]
bonds: broken C1–S3, C2–H4; formed C1–H4, C2–S3
reaction energy: 1 ± 1 kcal/mol
barrier: 86 ± 1 kcal/mol

reactant: CC[C@:1]1([CH2:2]N)C[C@@:3]1(O)C#[N:4]
product: CC/[C:1](C[C:3](O)=C=[NH:4])=[CH:2]\N
bonds: broken C1–C3, C2–H5; formed N4–H5
reaction energy: 18 ± 1 kcal/mol
barrier: 56 ± 1 kcal/mol

reactant: C[CH2:1][C@:2]1(CN)C[C@@:3]1(O)C#[N:4]
product: C/[CH:1]=[C:2](\CN)C[C:3](O)=C=[NH:4]
bonds: broken C1–H5, C2–C3; formed N4–H5
reaction energy: 20 ± 1 kcal/mol
barrier: 72 ± 1 kcal/mol

reactant: C[CH2:1][C@@:2]1(CN)[C@](O)(C#N)[CH2:3]1
product: C/[CH:1]=[C:2](\CN)C(O)(C#N)[CH3:3]
bonds: broken C1–H4, C2–C3; formed C3–H4
reaction energy: -9 ± 1 kcal/mol
barrier: 76 ± 1 kcal/mol

reactant: CC[C@]1(CN)[CH2:1][C@:2]1(C#N)[OH:3]
product: CCC(CN)([CH3:1])[C:2](C#N)=[O:3]
bonds: broken C1–C2, O3–H4; formed C1–H4
reaction energy: -16 ± 1 kcal/mol
barrier: 77 ± 1 kcal/mol

reactant: CC[C@]1(CN)C[C@@]1([OH:1])[C:2]#[N:3]
product: CC[C@]1(CN)C[C@]12[O:1][C:2]2=[NH:3]
bonds: broken O1–H4; formed O1–C2, N3–H4
reaction energy: 35 ± 1 kcal/mol
barrier: 89 ± 1 kcal/mol